Computed reactions, easiest found (electronic energies, gas phase; relative to separate molecules; machine-learned potential, ±0.9 kcal/mol)

{"reactant": "C/C(S)=C(/C)Cl.C[C@@H]1O[C@H]1N=N", "reactions_kcal_mol": [{"product": "CC(=S)[C@](C)(Cl)N(N)[C@@H]1O[C@H]1C", "barrier": 13.9, "reaction_energy": -16.7, "type": "addition"}, {"product": "CC(=S)[C@](C)(Cl)NN[C@@H]1O[C@H]1C", "barrier": 56.9, "reaction_energy": -20.7, "type": "addition"}]}